Computed reactions, easiest found (gas phase, electronic energies; relative to the pair in contact; products in contact; from a machine-learned potential)

Reactant: NCCBr.[C-]#N
Product: N#CCCN.[Br-]
Reaction energy: -42.5 ± 0.5 kcal/mol
Barrier: 12.7 ± 0.5 kcal/mol

Reactant: NCCBr.[C-]#N
Product: C#N.C=CN.[Br-]
Reaction energy: -25.5 ± 0.5 kcal/mol
Barrier: 24.1 ± 0.5 kcal/mol

Reactant: NCCBr.[C-]#N
Product: N#CBr.[CH2-]CN
Reaction energy: 54.0 ± 2.0 kcal/mol
Barrier: 61.7 ± 2.0 kcal/mol

Reactant: NCCBr.[C-]#N
Product: C=CC#N.N.[Br-]
Reaction energy: -25.0 ± 0.4 kcal/mol
Barrier: 63.1 ± 0.4 kcal/mol

Reactant: Fc1ccc(CBr)cc1.[C-]#N
Product: N#CCc1ccc(F)cc1.[Br-]
Reaction energy: -38.8 ± 0.9 kcal/mol
Barrier: 9.2 ± 0.9 kcal/mol

Reactant: Fc1ccc(CBr)cc1.[C-]#N
Product: C=C1C=CC(F)(C#N)C=C1.[Br-]
Reaction energy: -4.6 ± 0.8 kcal/mol
Barrier: 22.6 ± 0.8 kcal/mol

Reactant: Fc1ccc(CBr)cc1.[C-]#N
Product: C=C1C=CC(F)=CC1C#N.[Br-]
Reaction energy: -9.0 ± 0.8 kcal/mol
Barrier: 24.0 ± 0.8 kcal/mol

Reactant: Fc1ccc(CBr)cc1.[C-]#N
Product: N#CC1C=C(CBr)[CH-]C=C1F
Reaction energy: 25.5 ± 0.8 kcal/mol
Barrier: 30.6 ± 0.8 kcal/mol

Reactant: Fc1ccc(CBr)cc1.[C-]#N
Product: N#CC1(CBr)C=C[C-](F)C=C1
Reaction energy: 26.1 ± 0.8 kcal/mol
Barrier: 33.7 ± 0.8 kcal/mol

Reactant: C=C(C)CBr.C[O-]
Product: CO.[CH2-]/C(C)=C/Br
Reaction energy: 0.1 ± 0.5 kcal/mol
Barrier: 3.6 ± 0.5 kcal/mol

Reactant: C=C(C)CBr.C[O-]
Product: C=C([CH2-])CBr.CO
Reaction energy: 4.6 ± 0.5 kcal/mol
Barrier: 9.0 ± 0.5 kcal/mol

Reactant: C=C(C)CBr.C[O-]
Product: C=C(C)COC.[Br-]
Reaction energy: -45.0 ± 0.5 kcal/mol
Barrier: 10.0 ± 0.5 kcal/mol

Reactant: C=C(C)CBr.C[O-]
Product: [CH2-]C(C)(CBr)OC
Reaction energy: 21.9 ± 0.5 kcal/mol
Barrier: 22.4 ± 0.5 kcal/mol

Reactant: BrCOc1ccccc1.[OH-]
Product: Br[CH-]Oc1ccccc1.O
Reaction energy: -1.4 ± 0.7 kcal/mol
Barrier: 3.6 ± 0.7 kcal/mol

Reactant: BrCOc1ccccc1.[OH-]
Product: BrCOc1[c-]cccc1.O
Reaction energy: 4.3 ± 0.7 kcal/mol
Barrier: 6.8 ± 0.7 kcal/mol

Reactant: CC#[O+].OCBr
Product: C/C(O)=[O+]/CBr
Reaction energy: -14.4 ± 0.4 kcal/mol
Barrier: 22.9 ± 0.4 kcal/mol

Reactant: CC#[O+].OCBr
Product: CC(=[OH+])OCBr
Reaction energy: -14.4 ± 0.4 kcal/mol
Barrier: 32.4 ± 0.4 kcal/mol

Reactant: CC#[O+].OCBr
Product: C=C(O)[OH+]CBr
Reaction energy: 27.9 ± 0.4 kcal/mol
Barrier: 91.5 ± 0.5 kcal/mol

Reactant: CC#CCBr.C[O-]
Product: C=C=C=C.CO.[Br-]
Reaction energy: -29.6 ± 0.5 kcal/mol
Barrier: 3.0 ± 0.5 kcal/mol

Reactant: CC#CCBr.C[O-]
Product: C=C=C(C)OC.[Br-]
Reaction energy: -51.4 ± 0.5 kcal/mol
Barrier: 11.8 ± 0.5 kcal/mol

Reactant: CC#CCBr.C[O-]
Product: C/[C-]=C(/CBr)OC
Reaction energy: -3.7 ± 0.5 kcal/mol
Barrier: 13.1 ± 0.5 kcal/mol

Reactant: CBr.O=P([O-])(O)O
Product: COP(=O)(O)O.[Br-]
Reaction energy: -23.4 ± 0.6 kcal/mol
Barrier: 15.3 ± 0.6 kcal/mol

Reactant: C=CCCBr.[BH4-]
Product: B.C=CCC.[Br-]
Reaction energy: -18.4 ± 0.6 kcal/mol
Barrier: 14.6 ± 0.5 kcal/mol

Reactant: C=CCCBr.[BH4-]
Product: B.CC1CC1.[Br-]
Reaction energy: -10.6 ± 0.5 kcal/mol
Barrier: 34.8 ± 0.5 kcal/mol

Reactant: C=CCCBr.[BH4-]
Product: BrCCC1[BH2-]C1.[H][H]
Reaction energy: 5.0 ± 0.4 kcal/mol
Barrier: 68.9 ± 0.4 kcal/mol